Isomers, calculated energies in kJ/mol (gas phase, electronic energies; best shapes found; from a machine-learned potential)

isomer,energy
C/C=N\[C@@]1(C(C)C)S[C@@H]1C,0
CC/N=C1\SC1(C)C(C)C,0
CC/N=C(\C(C)=S)C(C)C,4 ± 3
C=C(S)/C(=N\CC)C(C)C,21 ± 3

isomer,energy
C[C@@H]1CNN[C@@H](C)C1,0
C=NNC(C)CCC,43 ± 2
C[C@H]1[CH-][C@H](C)[NH2+]NC1,295 ± 2

isomer,energy
C=C1CCC(OC)O1,0
C=CC1(C)COCO1,31 ± 1
C=CC(=C)OCOC,94 ± 1
COCOC1=CCC1,130 ± 1

isomer,energy
CC[C@@]1(ON)S[C@H]1[C@H](C)Cl,0
C/C=C(\ON)[C@@H](S)[C@H](C)Cl,33 ± 3
C/C=C(\ON)[C@H](Cl)[C@@H](C)S,33 ± 3